Retro-[2+1] cycloaddition, calculated (gas phase, no zero-point energy; products apart; machine-learned potential)

(barrier, reaction energy; kcal/mol)
- CC(C)(O)C1(F)SC1=O → CC(C)(O)C(F)=S.[C-]#[O+]: 22 ± 1, -6 ± 1
- N#CC1(N)CC1=O → C=C(N)C#N.[C-]#[O+]: 24 ± 1, -25 ± 1
- CC[C@@]1(Cl)C(=O)[C@@H]1O → CC/C(Cl)=C/O.[C-]#[O+]: 27 ± 1, -31 ± 1
- N=C1CC1(Cl)CN → C=C(Cl)CN.[C-]#[NH+]: 38 ± 1, 5 ± 1
- COCCCC1=C(C)C1=O → CC#CCCCOC.[C-]#[O+]: 45 ± 1, -2 ± 1
- C[SiH2]N=C1CC1 → C=C.[C-]#[N+][SiH2]C: 51 ± 2, -4 ± 1